Loss of formic acid, calculated barrier and reaction energy (electronic energies, gas phase; products apart; closed-shell steps only; from a machine-learned potential, ±0.4 kcal/mol)

barrier, reaction energy in kcal/mol
C/C=C(\CO)COCO>>C=C(CC)CO.O=CO  43.1  -10.7
CCCC(C)C(O)O>>CCCCC.O=CO  82.8  +1.6
CC(C=S)OCO>>C/C=C/S.O=CO  38.3  -9.6
N#CN(C=O)CO>>C=NC#N.O=CO  60.0  +15.6